Isomers, calculated energies in kcal/mol (gas phase, no zero-point energy; best shapes found; ±0.6 kcal/mol)

isomer,energy
CN1CSC(N)C1,0
CN(CS)CC=N,14
CN(/C=C/N)CS,15
C[NH+](/C=C/N)C[S-],37
C/[N+](=C\CN)C[S-],37

isomer,energy
CC1=C(C)C(Cl)NC1=O,0
CC1(C)C(=O)NC=C1Cl,8
CC1(C)C(=O)N=CC1Cl,16
CC1(C)C(Cl)=CN=C1O,20
CC(C)=C(Cl)/C=N\C=O,38
CC1(C)C(=O)[NH2+][C-]=C1Cl,78

isomer,energy
C=CCC(Cl)/C=N/C,0
C=CCC(Cl)/C=N\C,4
C=CCN(C)/C=C\Cl,12

isomer,energy
CCC(C)(ON=S)C(=O)F,0
CC/C(C)=C(/F)OSN=O,28
CC/C(C)=C(\F)OSN=O,29